Calculated reactions, lowest barriers found (electronic energies, gas phase; products apart; closed-shell steps only)

product, barrier, reaction energy (kcal/mol)

NN/C(=C\C=O)C(=O)C(N)=O
N/N=C(/C=C\O)C(=O)C(N)=O	7.1 ± 0.8	-0.9 ± 0.8  ([1,5] hydrogen shift)


C/C=C(/CF)C(C)=N
C=C/C(CF)=C(/C)N	29.1 ± 0.6	0.3 ± 0.6  ([1,5] hydrogen shift)
C=CC(=C)C(C)=N.F	69.5 ± 0.6	9.8 ± 0.6  (loss of hydrogen fluoride)
CCC1(CF)CC1=N	75.2 ± 2.1	21.0 ± 0.6
C.C/C=C(\C#N)CF	100.1 ± 0.6	1.9 ± 0.6  (loss of methane)


O=CC1(C(Cl)(Cl)CO)NO1
O=CNC(=O)C(Cl)(Cl)CO	42.5 ± 2.2	-72.5 ± 0.7
O[C@@H]1OCC(Cl)(Cl)[C@]12NO2	43.4 ± 0.8	-2.5 ± 0.7
O=C/C(=[NH+]/[O-])C(Cl)(Cl)CO	47.3 ± 2.1	-12.0 ± 0.7  (ring opening)
OCC(Cl)(Cl)[C@@]12ON1[C@@H]2O	49.9 ± 2.1	23.8 ± 0.7


CB(N)C1(N)NN=C1C(N)=O
C[B-]1(N)[NH+]=NC(C(N)=O)=C1N	9.7 ± 0.8	-29.7 ± 0.8  ([1,2] shift of a group)
C[B-]1(N)C(C(N)=O)=N[NH+]=C1N	28.9 ± 0.8	-9.6 ± 0.8  ([1,2] shift of a group)
CB(N)C1(N)NN=C1C(=N)O	48.5 ± 0.8	12.2 ± 0.8  ([1,3] hydrogen shift)
CB(N)C(=N)N.N#CC(N)=O	50.6 ± 0.8	-20.5 ± 0.8  (retro-[2+2] cycloaddition)


CN(C=C=C=O)NC=O
CN(C=C=C=O)/N=C/O	47.4 ± 0.6	9.0 ± 0.6  ([1,3] hydrogen shift)
C/N=C/C(=C=O)OC=N	60.3 ± 0.6	-2.4 ± 0.6  ([3,3] sigmatropic shift)
C=NC=C=C=O.N=CO	65.0 ± 0.6	15.7 ± 0.6
C/N=C\C(=C=O)OC=N	65.6 ± 0.8	1.5 ± 0.6  ([3,3] sigmatropic shift)
C#CC=O.C=NNC=O	66.7 ± 0.6	30.2 ± 0.6
CN=C=C=C=O.N=CO	69.8 ± 0.6	0.2 ± 0.6


C=C1C[C@@H](C)[C@@H](C)C(=C)N1
C=C1C[C@@H](C)[C@@H](C)C(C)=N1	61.4 ± 0.7	-3.3 ± 0.7  ([1,3] hydrogen shift)
[CH-]=C1C[C@@H](C)[C@@H](C)C(=C)[NH2+]1	82.9 ± 0.7	78.7 ± 0.7  ([1,3] hydrogen shift)
C=C1[C@H](C)[C@H](C)C[C@@H]2CN12	111.4 ± 0.7	23.5 ± 0.7


CC1CCC(ON)=C(F)O1
C=CCCC(ON)C(=O)F	46.5 ± 0.7	-10.1 ± 0.7
C/C=C\CC(ON)C(=O)F	60.0 ± 0.7	-11.1 ± 0.7
C/C=C/C/C(ON)=C(\O)F	67.8 ± 0.7	15.2 ± 0.7


CNCC(C)CF
C=C(C)CNC.F	62.8 ± 0.5	11.2 ± 0.5  (loss of hydrogen fluoride)
CC1CCNC1.F	87.3 ± 0.6	-3.6 ± 0.5  (loss of hydrogen fluoride)